Computed reactions and their energies (electronic energies, gas phase; relative to separate molecules; ±4 kJ/mol)

reactant: CS/[CH:1]=C/C#[N:2].c1c[cH:3][cH:4]o1
product: CS[C@H:1]1C=C=[N:2][C@@H:3]2C=CO[C@H:4]12
bonds: formed C1–C4, N2–C3
reaction energy: 133 kJ/mol

reactant: CS/[CH:1]=C/C#[N:2].c1c[cH:3][cH:4]o1
product: CS[C@@H:1]1C=C=[N:2][C@H:4]2OC=C[C@@H:3]12
bonds: formed C1–C3, N2–C4
reaction energy: 125 kJ/mol

reactant: CS/[CH:1]=C/C#[N:2].c1c[cH:3]co1
product: CS[CH:1](C=C=[NH:2])[c:3]1ccoc1
bonds: broken C3–H4; formed C1–C3, N2–H4
reaction energy: 13 kJ/mol

reactant: N#C/[CH:2]=[CH:1]\C(F)F.c1c[cH:4]o[cH:3]1
product: N#C[C@@H:2]1[C@H:1](C(F)F)[C@H:3]2C=C[C@@H:4]1O2
bonds: formed C1–C3, C2–C4
reaction energy: -59 kJ/mol

reactant: N#C/[CH:1]=C\[CH:2](F)F.c1c[cH:3][cH:4]o1
product: N#C[C@H:1](C=[C:2](F)F)[C@@H:3]1C=CO[CH2:4]1
bonds: broken C2–H5; formed C1–C3, H5–C4
reaction energy: -8 kJ/mol

reactant: CP(C)/[CH:1]=[CH:2]\C#N.c1c[cH:4]o[cH:3]1
product: CP(C)[C@@H:1]1[C@H:2](C#N)[C@@H:3]2C=C[C@H:4]1O2
bonds: formed C1–C4, C2–C3
reaction energy: -46 kJ/mol

reactant: CP(C)/[CH:1]=C\C#[N:2].c1c[cH:3][cH:4]o1
product: CP(C)[C@H:1]1C=C=[N:2][C@@H:3]2C=CO[C@H:4]12
bonds: formed C1–C4, N2–C3
reaction energy: 123 kJ/mol

reactant: CP(C)/[CH:1]=C\C#[N:2].c1co[cH:3]c1
product: CP(C)[CH:1](C=C=[NH:2])[c:3]1ccco1
bonds: broken C3–H4; formed C1–C3, N2–H4
reaction energy: -2 kJ/mol